Isomers by computed energy, kcal/mol (gas phase, electronic energies; best shapes found)

ONCC1=CSCS1  0.0
[O-]NCC1=[S+]CSC1  29.1 ± 2.1
[O-]NCC1C=[S+]CS1  36.9 ± 2.1
ONCC1[C]SCS1  38.4 ± 0.6

C[C@H](CBr)C[C@@H](S)C=O  0.0
CC(C=O)(CBr)CCS  1.9 ± 0.6
CC(C)(CBr)C(O)C=S  6.7 ± 0.6
C[C@]1(CBr)C[C@@H](S)[C@@H]1O  7.6 ± 0.6
CC(CO)(CBr)CC=S  7.8 ± 0.6

C=C1[C@H]2[C@H](C)[C@H]2N1C  0.0
CN1[C]C[C@]2(C)C[C@H]12  3.7 ± 0.6
C#CN(C)[C@H]1C[C@@H]1C  12.8 ± 0.6

C=C1C(=N)C(C)(C)C1=O  0.0
C#CC(=O)C(C)(C)C=N  18.0 ± 0.6
C#CC1(O)N=CC1(C)C  34.4 ± 0.6
CC1(C)C=[NH+]C=C=C1[O-]  42.6 ± 0.6

CNC(=O)NC  0.0
C/N=C(/O)NC  16.3 ± 0.4
CNC(=N)OC  19.2 ± 0.4
C/N=C(\[O-])[NH2+]C  31.1 ± 0.4
CNC1(O)CN1  42.1 ± 0.4

CC/C(=C/N)C(=O)C#N  0.0
N=C1NCC2(CC2)C1=O  8.1 ± 0.6
N#CC1=C(CN)CCO1  13.6 ± 0.6
C=C/C(CN)=C(\O)C#N  20.0 ± 0.6
N#CC(=O)C1(CN)CC1  20.5 ± 0.6
OC1=C=NNCC12CC2  86.8 ± 0.6

C=C=C1OC=CNC1O  0.0
C=C[C@]12OC=CN1[C@@H]2O  0.9 ± 0.6
C=C1/C(=C\O)OC1C=N  4.2 ± 0.6
C=C=C(C=O)OCC=N  6.9 ± 0.7
C=C=C(C=O)O/C=C\N  7.6 ± 0.6

C[N+](C)=C1CCC1  0.0
C[N+](C)=CC1CC1  4.0 ± 0.5
C=CCC=[N+](C)C  5.1 ± 0.5

CC(CO)SS  0.0
CSC(O)CS  5.1 ± 0.4
CSC(S)CO  6.8 ± 0.4

CC1(C)CNC(C)(F)O1  0.0
C=C(F)OC(C)(C)CN  29.7 ± 0.6
CC(C)(CN)O/C=C\F  38.1 ± 0.6